Easiest reactions found, calculated (gas phase, no zero-point energy; reactants and products apart; closed-shell steps only; ±0.014 eV)

{
  "reactant": "O/C=C1/C=CCCC1",
  "reactions_ev": [
    {
      "product": "O=CC1C=CCCC1",
      "barrier": 2.91,
      "reaction_energy": -0.1
    },
    {
      "product": "C=C.C=CC=C=CO",
      "barrier": 3.59,
      "reaction_energy": 2.79,
      "type": "retro-[4+2] cycloaddition"
    },
    {
      "product": "C=C(C=O)/C=C\\CC",
      "barrier": 3.81,
      "reaction_energy": 0.63
    },
    {
      "product": "C=CC/C(C=C)=C/O",
      "barrier": 4.28,
      "reaction_energy": 1.07
    }
  ]
}

* * *

{
  "reactant": "C/C=C\\O.CCO",
  "reactions_ev": [
    {
      "product": "CCOC(C)CO",
      "barrier": 2.62,
      "reaction_energy": -0.69,
      "type": "addition"
    },
    {
      "product": "CC[C@H](O)[C@@H](C)O",
      "barrier": 3.97,
      "reaction_energy": -1.14,
      "type": "addition"
    }
  ]
}